Addition: 25 computed examples (gas phase, electronic energies; relative to separate molecules; closed-shell steps only)

reaction energy, barrier in kcal/mol
C1=CCC=CC1.CSC(C)=O → C=C(OC1CC=CCC1)SC: 6.0 ± 0.8, 47.7 ± 0.8
CC=C1CNC1.CCN(C)[SiH3] → CCN(C)[SiH2]C1(CC)CNC1: -32.1 ± 0.8, 36.7 ± 0.8
C=C1CC1=N.S=CN1OP1 → CC1=C(NP2ON2C=S)C1: -47.7 ± 0.7, 27.3 ± 0.7
C=NC(O)NS.CC1([SiH3])C=C1 → C=N[C@@H](O)NS[C@H]1C[C@@]1(C)[SiH3]: -54.7 ± 0.8, 29.7 ± 0.8
CNC(C)PC.OC1=C(O)NC1 → CN[C@@H](C)P(C)[C@]1(O)NC[C@H]1O: -35.6 ± 0.8, 39.7 ± 2.2
N/N=C1C=C\1Br.NC1NC1=S → N/N=C1/[C@@H](Br)[C@@H]1SC1=N[C@@H]1N: -42.1 ± 0.8, 18.3 ± 0.8
CCC=C=S.NC1CCN1S → CC[C@@H]([C-]=S)[NH2+][C@H]1CCN1S: 49.6 ± 0.8, 57.0 ± 0.8
C/N=C(/C)N.C=COC(=C)C → C=COC(C)(C)N/C(C)=N\C: -14.2 ± 0.8, 58.3 ± 0.8
C1NC[SiH2]1.C=C(S)SNC → CNSC(S)C[SiH]1CNC1: -31.0 ± 0.7, 45.0 ± 0.7
CSCON=S.C[C@@]1(F)N[C@@H]1Br → CSCONSN1[C@H](Br)[C@]1(C)F: -12.4 ± 0.8, 38.2 ± 0.8
CC1NC=C1S.O=c1nc(Cl)[pH]o1 → C[C@@H]1N=C[C@@]1(S)[C@]1(O)N=C(Cl)PO1: -11.8 ± 0.9, 26.8 ± 0.9
C/C=C/NBS.NOC(F)SBr → CC[C@@H](NBS)NO[C@@H](F)SBr: -19.1 ± 0.8, 55.7 ± 0.8
CC(O)/C=N\O.O=[C-]/C(Br)=C1\C2O[S+]12 → C[C@@H](/C=N\O)OC(=O)[C@@H](Br)[C-]1C2O[S+]12: -42.1 ± 1.0, 39.1 ± 1.0
CC1N=C(O)S1.OC(O)=CF → CC1=NC(O)(C(O)(O)CF)S1: -26.3 ± 0.8, 41.8 ± 0.8
C/C=N\N.N/C=C(/O)CN → C[C@@H](NN)[C@H](N)/C(O)=C/N: -19.3 ± 0.7, 31.0 ± 0.7
C=C1CC(=N)C1.N=COC=O → N=C1C=C(CC(N)OC=O)C1: -25.1 ± 0.8, 34.6 ± 0.8
CCN(C)SC.COC(=O)CP → CCN(C)SCC(O)(CP)OC: 3.4 ± 0.8, 78.0 ± 0.8
N#CC1=C(S)C1.NCC1NC1=O → N#C[C@@]1(O[C@@H]2N[C@H]2CN)CC1=S: -13.7 ± 0.8, 52.3 ± 0.9
C=C(F)OC#N.CC(N)CNO → C=C(F)OC(=N)NC(C)CNO: -35.5 ± 0.8, 35.3 ± 0.9
N#CC1=C(S)C1.NCC1NC1=O → N#C[C@@]1([C@@]2(O)N[C@@H]2CN)CC1=S: -35.9 ± 0.8, 24.5 ± 0.9
CON1CC1=S.SCC1=NC1 → CON1C=C1SC1(CS)CN1: -9.8 ± 0.8, 32.1 ± 0.8
C=CCSCBr.C=COCBr → C=CCSC(Br)CCOCBr: -24.6 ± 0.8, 88.9 ± 0.8
CC1=C(C)P(C)S1.COC#CCCl → CO/C(=C/CCl)CC1=C(C)P(C)S1: -50.1 ± 0.9, 63.7 ± 0.9
C=C1CC1=N.S=CN1OP1 → N=C1C=C1CSCN1OP1: -19.1 ± 0.7, 24.1 ± 0.7
CC(=N)NC=O.N=CC(=O)O → C/C(=N/C(N)C(=O)O)NC=O: -12.0 ± 0.8, 46.3 ± 0.8